Calculated relative energies of isomers, kcal/mol (electronic energies, gas phase; best shapes found; machine-learned potential, ±0.6 kcal/mol)

C/N=C/[C@H](Br)[C@@H](N)S  0.0
N[C@@H](S)[C@@H](Br)[C@@H]1CN1  9.9
[CH2-]/[NH+]=C/[C@H](Br)[C@@H](N)S  28.7
[NH3+][C@@H]([S-])[C@@H](Br)[C@@H]1CN1  29.5

C/C(S)=C1\COCC1N  0.0
C=C(C(C)=S)C(N)CO  3.7
C=C1[C@@H](N)COS[C@@H]1C  8.3
CC(=S)[C@@]1(C)OC[C@@H]1N  11.4
C=C(S)C(=C)C(N)CO  11.8